Lowest calculated barriers found (gas phase, no zero-point energy; relative to separate molecules; from a machine-learned potential, ±4 kJ/mol)

FC1C=CSC1.O=C(O)C12[CH-][S+]1O2
  O=C(O[C@@H]1C[C@@H](F)CS1)C12[CH-][S+]1O2   Ea = 104 kJ/mol; reaction energy -56 kJ/mol
  O=C(O[C@@H]1CSC[C@H]1F)C12[CH-][S+]1O2   Ea = 226 kJ/mol; reaction energy -57 kJ/mol